Calculated reactions (gas phase, electronic energies; products apart; closed-shell steps only; ±0.6 kcal/mol)

CC[CH:1](C(C)C)[NH:2][OH:3]>>CC[C:1](C(C)C)=[NH:2].[OH2:3]
broken C1-H4, N2-O3; formed O3-H4
activation energy 60.9 kcal/mol, reaction energy -28.7 kcal/mol